Lowest calculated barriers found (gas phase, no zero-point energy; reactants and products apart; machine-learned potential, ±3 kJ/mol)

product, reaction energy, barrier (kJ/mol)

C=C(N)SCF.N=C(F)C=O
N=C(CC(O)C(=N)F)SCF	-106	42  (addition)
C=C(NC(O)C(=N)F)SCF	-64	139  (addition)
NC1(SCF)CNC(F)=CO1	-63	146  ([4+2] cycloaddition)
N=C(CO/C=C(\N)F)SCF	-13	165  (addition)

* * *

CC=C=C(NCN)C(C)C
C/C=C/C(=N)C(C)C.C=N	13	176
CCC#CC(C)C.N=CN	22	190
C/C=C/C(=N/CN)C(C)C	-61	217  ([1,3] hydrogen shift)
C=NC(=C=CC)C(C)C.N	61	247  (loss of ammonia)
C=CC.CCC#CNCN	129	276  (loss of propene)
CCC1=C(C(C)C)N1CN	140	292
C/C=[C-]\C([NH2+]CN)=C(C)C	227	312  ([1,3] hydrogen shift)